Easiest reactions found, calculated (electronic energies, gas phase; relative to separate molecules; from a machine-learned potential, ±0.8 kcal/mol)

reaction, barrier, reaction energy (kcal/mol)
C#CC(=O)OC.CC#CN1CN1>>COC(=O)C1=CNCN=C=C1C  32.5  -100.7